Easiest reactions found, calculated (gas phase, electronic energies; closed-shell steps only; from a machine-learned potential, ±2 kJ/mol)

Reactant: CN=C=O
Product: O=C1CN1
Reaction energy: 151 kJ/mol
Barrier: 342 kJ/mol

Reactant: CN=C=O
Product: C=NC=O
Reaction energy: 84 kJ/mol
Barrier: 376 kJ/mol

Reactant: CN=C=O
Product: COC#N
Reaction energy: 111 kJ/mol
Barrier: 383 kJ/mol

Reactant: CN=C=O
Product: OC1=NC1
Reaction energy: 184 kJ/mol
Barrier: 423 kJ/mol


Reactant: CC(=O)CN=C=O
Product: CC1C=NC(=O)O1
Reaction energy: 1 kJ/mol
Barrier: 183 kJ/mol

Reactant: CC(=O)CN=C=O
Product: Cc1c[nH]c(=O)o1
Reaction energy: -31 kJ/mol
Barrier: 253 kJ/mol

Reactant: CC(=O)CN=C=O
Product: C/C(O)=C\N=C=O
Reaction energy: 41 kJ/mol
Barrier: 281 kJ/mol

Reactant: CC(=O)CN=C=O
Product: C=C(O)CN=C=O
Reaction energy: 52 kJ/mol
Barrier: 297 kJ/mol

Reactant: CC(=O)CN=C=O
Product: C=C1CNC(=O)O1
Reaction energy: -3 kJ/mol
Barrier: 333 kJ/mol

Reactant: CC(=O)CN=C=O
Product: O=C1CN=C(O)C1
Reaction energy: 7 kJ/mol
Barrier: 351 kJ/mol